Computed reactant, transition state and product (electronic energies, gas phase; ±0.5 kcal/mol)

CCC(O)=C=C=S → CCC(=O)C=C=S ([1,3] hydrogen shift)

Start (Å)
C -0.42 -0.59 1.68
C 0.03 -0.92 0.26
C -0.38 0.14 -0.71
O -1.71 0.21 -0.86
C 0.46 0.96 -1.35
C 1.53 1.51 -1.75
S 2.80 2.25 -2.32
H 0.05 0.33 2.03
H -0.14 -1.39 2.36
H -1.50 -0.46 1.73
H 1.11 -1.04 0.21
H -0.43 -1.86 -0.06
H -1.91 0.92 -1.48

Saddle point (Å), 36 kcal/mol above the start
C -0.36 -0.62 1.71
C 0.04 -0.93 0.26
C -0.53 0.09 -0.67
O -1.79 0.22 -0.83
C 0.10 1.06 -1.46
C 1.29 1.48 -1.76
S 2.65 2.08 -2.19
H 0.03 0.34 2.02
H 0.03 -1.39 2.37
H -1.45 -0.61 1.80
H 1.12 -0.95 0.16
H -0.35 -1.90 -0.04
H -1.31 1.16 -1.61

Product (Å), -15 kcal/mol from the start
C -0.22 -0.57 1.67
C 0.03 -0.85 0.19
C -0.85 0.04 -0.66
O -2.06 -0.06 -0.64
C -0.22 1.08 -1.51
C 1.08 1.28 -1.57
S 2.61 1.52 -1.64
H 0.06 0.45 1.93
H 0.37 -1.25 2.29
H -1.27 -0.71 1.91
H 1.08 -0.71 -0.06
H -0.25 -1.88 -0.05
H -0.88 1.71 -2.09

Bond lengths, start to saddle to product (Å; atoms in order): O4-H13 0.96, 1.32, 2.57; C5-H13 2.37, 1.42, 1.08